Computed reactions, easiest found (gas phase, electronic energies; relative to separate molecules; products apart, ions in contact; closed-shell steps only; machine-learned potential)

Reactant: C=C1COC(C)([SiH2]C)C(C)=N1
Product: C[SiH2]CC1=NC(C)=C(C)OC1
Barrier: 52.2 ± 0.8 kcal/mol
Reaction energy: -8.8 ± 0.8 kcal/mol

Reactant: C=C1COC(C)([SiH2]C)C(C)=N1
Product: C#C/N=C(/C)C(C)(OC)[SiH2]C
Barrier: 121.6 ± 0.8 kcal/mol
Reaction energy: 44.6 ± 0.8 kcal/mol

---

Reactant: C=C1N(C=S)CC1(O)OCO
Product: C=C1C(=O)CN1C=S.OCO
Barrier: 47.8 ± 0.8 kcal/mol
Reaction energy: 9.9 ± 0.8 kcal/mol

Reactant: C=C1N(C=S)CC1(O)OCO
Product: C=C1N(C=S)CC1(O)O.C=O
Barrier: 51.1 ± 0.8 kcal/mol
Reaction energy: 17.2 ± 0.8 kcal/mol

Reactant: C=C1N(C=S)CC1(O)OCO
Product: C=C1/[N+](=C\S)CC1([O-])OCO
Barrier: 54.3 ± 0.8 kcal/mol
Reaction energy: 47.0 ± 0.8 kcal/mol

Reactant: C=C1N(C=S)CC1(O)OCO
Product: C=C(C(=O)OCO)N(C)C=S
Barrier: 58.9 ± 0.8 kcal/mol
Reaction energy: -25.4 ± 0.8 kcal/mol

Reactant: C=C1N(C=S)CC1(O)OCO
Product: C#CC(O)(C/N=C/S)OCO
Barrier: 61.2 ± 0.8 kcal/mol
Reaction energy: 23.9 ± 0.8 kcal/mol

---

Reactant: NCC1=C2OC(F)(C1)S2
Product: NC[C@]12[C]O[C@](F)(C1)S2
Barrier: 3.5 ± 0.7 kcal/mol
Reaction energy: -21.3 ± 0.6 kcal/mol

Reactant: NCC1=C2OC(F)(C1)S2
Product: NCC(=C=S)CC(=O)F
Barrier: 6.5 ± 0.6 kcal/mol
Reaction energy: -86.0 ± 0.6 kcal/mol

---

Reactant: CCC(C)/C=C\O
Product: C.CC/C=C/C=O
Barrier: 64.5 ± 0.3 kcal/mol
Reaction energy: 8.9 ± 0.3 kcal/mol

Reactant: CCC(C)/C=C\O
Product: C/C=C/C=O.CC
Barrier: 64.8 ± 0.3 kcal/mol
Reaction energy: 11.0 ± 0.3 kcal/mol

Reactant: CCC(C)/C=C\O
Product: CCC(C)CC=O
Barrier: 66.0 ± 0.3 kcal/mol
Reaction energy: -7.4 ± 0.3 kcal/mol

Reactant: CCC(C)/C=C\O
Product: C/C=C\C=O.CC
Barrier: 66.9 ± 0.3 kcal/mol
Reaction energy: 13.6 ± 0.3 kcal/mol

Reactant: CCC(C)/C=C\O
Product: C.CC/C=C\C=O
Barrier: 67.3 ± 0.3 kcal/mol
Reaction energy: 11.6 ± 0.3 kcal/mol

---

Reactant: C[C@]12O[C@H]1C2=S.N/N=C\COCl
Product: CC1=[O+]C(OC/C=N\N)C1=S.[Cl-]
Barrier: 14.8 ± 2.2 kcal/mol
Reaction energy: -44.6 ± 2.2 kcal/mol

Reactant: C[C@]12O[C@H]1C2=S.N/N=C\COCl
Product: C[C@]12O[C@H]1[C@@]2(S)N(N)[C@H](Cl)C=O
Barrier: 31.4 ± 0.9 kcal/mol
Reaction energy: -62.8 ± 0.8 kcal/mol

---

Reactant: C=NO/C(N)=N/N(CC)NC
Product: C#N.CCN(NC)NC(N)=O
Barrier: 27.8 ± 0.8 kcal/mol
Reaction energy: -44.3 ± 0.8 kcal/mol

Reactant: C=NO/C(N)=N/N(CC)NC
Product: C=N.C=NOC(N)/N=N/CC
Barrier: 48.1 ± 0.8 kcal/mol
Reaction energy: 8.5 ± 0.8 kcal/mol

---

Reactant: C=C1C=CON(C)C1=C=O
Product: C=C1/C(=N/C)C(=O)C1C=O
Barrier: 19.2 ± 0.9 kcal/mol
Reaction energy: -31.4 ± 0.7 kcal/mol

---

Reactant: O=C(O)O.O=CSC1CC1
Product: O=C(O)OC(O)SC1CC1
Barrier: 35.1 ± 0.7 kcal/mol
Reaction energy: -1.0 ± 0.7 kcal/mol